Calculated reaction energies (gas phase, no zero-point energy; relative to separate molecules; closed-shell steps only; ±0.8 kcal/mol)

CC(=O)C(O)O.NC1=NOC1=O
  CC(OC1(O)ON=C1N)=C(O)O   ΔE 5.3 kcal/mol  (addition)
  CC(=O)[C@@H](O)O[C@@]1(O)ON=C1N   ΔE -4.8 kcal/mol  (addition)